Calculated reaction energies (gas phase, electronic energies; products apart; closed-shell steps only; ±0.8 kcal/mol)

# FC(F)(F)Oc1cccc(CCl)c1
- C=C1C=CC(Cl)C(OC(F)(F)F)=C1: ΔE +25.5 kcal/mol
- FC(F)(F)OC1=C/C(=C\Cl)C=CC1: ΔE +23.3 kcal/mol
- FC(F)(F)OC1=C=C(CCl)C=CC1: ΔE +74.0 kcal/mol

* * *

# O=[N+]([O-])c1cccc(CCl)c1
- [O-][N+]1=C2C=CC=C(CCl)C2O1: ΔE +53.9 kcal/mol
- O=NOc1cccc(CCl)c1: ΔE +1.4 kcal/mol
- [O-]/[N+](O)=C1\C=CC=C2[C@H](Cl)[C@H]21: ΔE +71.5 kcal/mol

* * *

# COc1cccc(CCl)c1
- C=C1C=CC(Cl)C(OC)=C1: ΔE +24.0 kcal/mol
- C=O.ClCc1ccccc1: ΔE +13.2 kcal/mol
- COC1=CC=C=C(CCl)C1: ΔE +72.5 kcal/mol

* * *

# ClCc1cccc(C2CC2)c1
- C/C=C/c1cccc(CCl)c1: ΔE -9.3 kcal/mol
- C=CCc1cccc(CCl)c1: ΔE -4.8 kcal/mol
- C=C/C=C1/C=C(CCl)C=CC1: ΔE +18.8 kcal/mol

* * *

# ClCc1cccc(CCl)c1
- Cl/C=C1/C=CCC(CCl)=C1: ΔE +24.1 kcal/mol

* * *

# O=C(O)Cc1cccc(CCl)c1
- C=C1C=C(CCl)C=CC1.O=C=O: ΔE +24.7 kcal/mol
- Cc1cccc(CCl)c1.O=C=O: ΔE -6.3 kcal/mol
- O=C(O)/C=C1/C=CC=C(CCl)C1: ΔE +23.9 kcal/mol
- O=C(O)/C=C1/C=CCC(CCl)=C1: ΔE +21.6 kcal/mol

* * *

# C[Si](C)(C)c1cccc(CCl)c1
- C=C1C=CC(Cl)C([Si](C)(C)C)=C1: ΔE +24.7 kcal/mol
- C=[Si](C)C.ClCc1ccccc1: ΔE +53.9 kcal/mol

* * *

# C#CCc1cccc(CCl)c1
- ClCC1=C[C@]23C=C[C@@H]1C=C2C3: ΔE +52.6 kcal/mol
- ClCC1=CC2=CC=CC2C=C1: ΔE -4.6 kcal/mol
- C#C/C=C1/C=CC=C(CCl)C1: ΔE +22.0 kcal/mol
- C#C/C=C1/C=C(CCl)C=CC1: ΔE +22.8 kcal/mol
- ClCC1=CCC2C#CCC2=C1: ΔE +75.9 kcal/mol

* * *

# OCCc1cccc(CCl)c1
- ClCC1=CC2(CC=C1)CCO2: ΔE +40.8 kcal/mol
- ClC[C@H]1C=CC=C2CCO[C@@H]21: ΔE +24.8 kcal/mol
- C=O.Cc1cccc(CCl)c1: ΔE +19.3 kcal/mol

* * *

# ClCc1cccc(C2CO2)c1
- O=CCc1cccc(CCl)c1: ΔE -20.9 kcal/mol
- CC(=O)c1cccc(CCl)c1: ΔE -29.4 kcal/mol
- ClCc1cccc(C2[CH-][OH+]2)c1: ΔE +66.3 kcal/mol
- O=C/C=C1/C=C(CCl)C=CC1: ΔE +3.3 kcal/mol

* * *

# OCc1cccc(CCl)c1
- ClCC1=CC2(CC=C1)CO2: ΔE +40.9 kcal/mol
- C=O.ClCc1ccccc1: ΔE +19.4 kcal/mol
- ClC[C@H]1C=CC=C2CO[C@@H]21: ΔE +49.6 kcal/mol

* * *

# ClCc1cccc(Br)c1
- C=C1C=CC(Cl)C(Br)=C1: ΔE +25.8 kcal/mol